Calculated reaction energies (gas phase, electronic energies; reactants and products apart; closed-shell steps only)

reactant: C#CC1CC(C)=C1S
product: C=C=CCC(C)=C=S
reaction energy: -2 ± 1 kcal/mol

reactant: C#CC1CC(C)=C1S
product: C#C[C@H]1C[C@@]1(C)C=S
reaction energy: 0 ± 1 kcal/mol

reactant: C#CC1CC(C)=C1S
product: C=C1C[C@H]2C(=C)[C@@]12S
reaction energy: +7 ± 1 kcal/mol

reactant: C=C[C@H]1NC[C@@H]1ON=O
product: C=CC1NCC1=O.N=O
reaction energy: +10 ± 2 kcal/mol

reactant: C=C[C@H]1NC[C@@H]1ON=O
product: C=CC(N=O)NCC=O
reaction energy: -16 ± 1 kcal/mol

reactant: C=C[C@H]1NC[C@@H]1ON=O
product: C=CC1=CCN1.O=NO
reaction energy: +16 ± 1 kcal/mol

reactant: C=C[C@H]1NC[C@@H]1ON=O
product: C=CC1C=CN1.O=NO
reaction energy: +21 ± 1 kcal/mol

reactant: COCC1=C=C(CO)CC=C1
product: COCC1=CC2(CC=C1)CO2
reaction energy: -32 ± 1 kcal/mol

reactant: COCC1=C=C(CO)CC=C1
product: COCc1cccc(CO)c1
reaction energy: -74 ± 1 kcal/mol

reactant: C=C(C)C1(N)N=CN1
product: C=C(C)/C(N)=N\C=N
reaction energy: -20 ± 1 kcal/mol

reactant: C=C(C)C1(N)N=CN1
product: C#N.C=C(C)C(=N)N
reaction energy: -11 ± 1 kcal/mol

reactant: C=C(C)C1(N)N=CN1
product: CC1(C)N2C=NC21N
reaction energy: +19 ± 1 kcal/mol

reactant: C#CC(C)C=C.NN1COC1S
product: C=C[C@H](C)C(=C)S[C@@H]1OCN1N
reaction energy: -36 ± 1 kcal/mol

reactant: C#COC1(S)CC(Br)=C1O
product: O=C=CC1(Br)CC(S)=C1O
reaction energy: -44 ± 1 kcal/mol

reactant: C#COC1(S)CC(Br)=C1O
product: C=C=O.OC1=C(Br)CC1=S
reaction energy: -27 ± 1 kcal/mol

reactant: C#COC1(S)CC(Br)=C1O
product: C#CO/C(S)=C(\O)C(=C)Br
reaction energy: 0 ± 1 kcal/mol

reactant: C#COC1(S)CC(Br)=C1O
product: C=C=O.OC1=C(Br)C=C1S
reaction energy: +18 ± 1 kcal/mol

reactant: C#COC1(S)CC(Br)=C1O
product: C#COC(=S)/C(O)=C(\C)Br
reaction energy: -15 ± 1 kcal/mol

reactant: O=S(=O)(Cl)CCF
product: Cl.O=S(=O)=CCF
reaction energy: +35 ± 1 kcal/mol

reactant: O=S(=O)(Cl)CCF
product: C=CF.O=S(O)Cl
reaction energy: +20 ± 1 kcal/mol

reactant: O=S(=O)(Cl)CCF
product: C=CS(=O)(=O)Cl.F
reaction energy: +14 ± 1 kcal/mol

reactant: O=S(=O)(Cl)CCF
product: O=S(O)(Cl)=CCF
reaction energy: +42 ± 1 kcal/mol

reactant: O=S(=O)(Cl)CCF
product: CC(F)OS(=O)Cl
reaction energy: -4 ± 1 kcal/mol

reactant: CC1C(=N)CC=C1N
product: CC1C(=N)CCC1=N
reaction energy: -1 ± 1 kcal/mol

reactant: CC1C(=N)CC=C1N
product: C[C@H]1C(=N)[C@@H]2C[C@]12N
reaction energy: +33 ± 1 kcal/mol

reactant: CC1C(=N)CC=C1N
product: CC1=C(N)CC=C1N
reaction energy: 0 ± 1 kcal/mol

reactant: CC1C(=N)CC=C1N
product: C/C=C(/N)C(C)C#N
reaction energy: +4 ± 1 kcal/mol

reactant: N=C/N=C1\SN1CN
product: N=CN=C=[N+]([S-])CN
reaction energy: +12 ± 1 kcal/mol

reactant: N=C/N=C1\SN1CN
product: NC/N=c1\nc[nH]s1
reaction energy: -32 ± 1 kcal/mol

reactant: N=C/N=C1\SN1CN
product: N=CNC(=S)/N=C/N
reaction energy: -51 ± 1 kcal/mol

reactant: C/C=C(/CC)C(F)(Cl)CS
product: C=C/C(CC)=C(\F)CS.Cl
reaction energy: +15 ± 1 kcal/mol

reactant: C/C=C(/CC)C(F)(Cl)CS
product: C=C/C(CC)=C(/F)CS.Cl
reaction energy: +14 ± 1 kcal/mol

reactant: C/C=C(/CC)C(F)(Cl)CS
product: CC/C(=C(\F)CS)C(C)Cl
reaction energy: -2 ± 1 kcal/mol

reactant: C/C=C(/CC)C(F)(Cl)CS
product: CCC1(CC)SCC1(F)Cl
reaction energy: -7 ± 1 kcal/mol

reactant: C/C=C(/CC)C(F)(Cl)CS
product: CC[C@H]1[C@@H](C)SC[C@@]1(F)Cl
reaction energy: -20 ± 1 kcal/mol

reactant: FC1OC1=S.NCNOCN
product: NCONC[NH2+][C@]1([S-])O[C@@H]1F
reaction energy: -7 ± 1 kcal/mol

reactant: C=CC#CC(=O)SC(=C)C=C
product: C=CC(=S)CC(=C=C=O)C=C
reaction energy: +1 ± 1 kcal/mol

reactant: C=CC#CC(=O)SC(=C)C=C
product: C=C=CCOC(=S)C#CC=C
reaction energy: +24 ± 1 kcal/mol

reactant: C=CC#CC(=O)SC(=C)C=C
product: C#CC=C.C=CC#CC(O)=S
reaction energy: +38 ± 1 kcal/mol